Loss of methanethiol, calculated reaction energy (gas phase, electronic energies; products apart; closed-shell steps only; from a machine-learned potential, ±0.6 kcal/mol)

reaction energy in kcal/mol
C[Si](Cl)(CN)CS → CS.C[Si]1(Cl)CN1: 31.9
CSSCC#CO → CS.OC#CC=S: 24.6
CS/C(O)=C(\C)N → CC(N)=C=O.CS: 27.8
CS[C@](N)(C#N)[C@H](C)N → CC(N)C(=N)C#N.CS: 18.8
CSC(O)CC(=O)CCF → CS.O=CCC(=O)CCF: 17.6
CSC(O)CC(C)=O → CC(=O)CC=O.CS: 17.8
CCC(=O)CC(O)SC → CCC(=O)CC=O.CS: 17.0
CSC1(Br)NCC(=N)O1 → CS.N=C1CN=C(Br)O1: 16.4
CSC/C(C)=C\P → C=C(C)C=P.CS: 19.8
CCN=C=C(O)CS → CCN=C=C=O.CS: 30.3